Calculated reactions, lowest barriers found (electronic energies, gas phase; reactants and products apart; ±0.6 kcal/mol)

{"reactant": "CSCN(C)/C(C)=C\\O", "reactions_kcal_mol": [{"product": "CSCN(C)C(C)C=O", "barrier": 52.9, "reaction_energy": -2.2}, {"product": "C/C(=C/O)N(C)C.C=S", "barrier": 60.9, "reaction_energy": 27.4}, {"product": "C.CSC/N=C(/C)C=O", "barrier": 74.7, "reaction_energy": 8.4, "type": "loss of methane"}, {"product": "CN1CSCC1(C)CO", "barrier": 75.7, "reaction_energy": -10.8}]}

* * *

{"reactant": "BrC1C[SiH2]S1.OC1=C(Cl)CC1", "reactions_kcal_mol": [{"product": "ClC1=CCC1.O[Si@@H]1C[C@@H](Br)S1", "barrier": 47.1, "reaction_energy": -38.3}]}